[1,3] hydrogen shift, calculated barrier and reaction energy (gas phase, electronic energies; closed-shell steps only; machine-learned potential)

(barrier, reaction energy; kcal/mol)
C/C(Cl)=C(/S)N(C)BO>>C/C(Cl)=C(/[S-])[NH+](C)BO  39.5 ± 0.6  27.5 ± 0.6
O=C1C[C@@H](CO)[C@H](O)C1>>OC[C@@H]1CC(O)=C[C@H]1O  77.7 ± 0.4  10.4 ± 0.4
OC1=CCNCCS1>>O=C1CCNCCS1  50.6 ± 0.6  -16.1 ± 0.6
CC(/N=C\[O-])[NH+]=O>>CC(N=O)NC=O  17.1 ± 0.5  -31.9 ± 0.5
C#CN1[C]C(O)=CC1>>C#C[N+]1=C=C([O-])CC1  72.2 ± 0.6  0.6 ± 0.6
C=C(N)C(Br)C(C)=O>>C=C(N)C(Br)C(=C)O  71.1 ± 0.6  11.0 ± 0.6
C#COC(=O)[C@@H]1O[C@]1(S)ON>>C#CO/C(O)=C1\OC1(S)ON  78.0 ± 0.8  36.8 ± 0.8
CO/C=[NH+]/C(C)=O>>CO/C=N/C(C)=[OH+]  38.1 ± 0.5  5.7 ± 0.5
CO/C=[NH+]/C(C)=O>>C=C(O)/[NH+]=C/OC  77.3 ± 0.5  12.3 ± 0.5
C=C(O)C(C)CCl>>CC(=O)C(C)CCl  57.9 ± 0.5  -11.3 ± 0.5
C#CC(O)NC=O>>C#CC(O)/N=C/O  50.9 ± 0.5  12.9 ± 0.5
CC(=O)C(O)P>>C/C(O)=C(\O)P  66.8 ± 0.4  9.4 ± 0.4
N/C=C(/O)C1(O)CO1>>NCC(=O)C1(O)CO1  62.7 ± 0.6  -8.6 ± 0.6
C[C@@H](/C=C(\O)[Si@H](C)O)C(F)F>>C[C@@H](CC(=O)[Si@H](C)O)C(F)F  67.5 ± 0.8  -4.8 ± 0.8
C#C/C=C(\N)SC(C)C[SiH3]>>C#CCC(=N)SC(C)C[SiH3]  64.8 ± 0.7  2.6 ± 0.7
CCC(C#CN)CC=O>>CCC(C#CN)/C=C/O  70.5 ± 0.6  9.2 ± 0.6
NC([BH2-]C1=C(O)[S+]=C1)=C=C=O>>N=C([BH2-]C1=C(O)[S+]=C1)C=C=O  43.8 ± 0.8  -0.7 ± 0.8
C/C(CCBr)=N/C(F)S>>C/C(CCBr)=[NH+]/C(F)[S-]  29.4 ± 0.7  15.8 ± 0.6
N/C=C\C(Cl)ON>>N=CCC(Cl)ON  69.2 ± 0.5  -0.8 ± 0.5
C=C1S[C@@H](Cl)C(=S)N(C)[C@H]1Cl>>C=C1SC(Cl)=C(S)N(C)C1Cl  55.9 ± 0.8  11.6 ± 0.8
CON(CCl)C([SiH3])C=N>>CON(CCl)/C([SiH3])=C/N  57.8 ± 0.6  -2.9 ± 0.6
NN1CC[C@@]1(C=O)[C@H](P)S>>[NH3+]N1[CH-]C[C@@]1(C=O)[C@H](P)S  71.9 ± 0.7  70.5 ± 0.7
C=CCC(C)(Cl)C(N)=O>>C=CCC(C)(Cl)C(=N)O  48.6 ± 0.6  12.8 ± 0.6
CC(S)NCSN>>CC([S-])[NH2+]CSN  31.3 ± 0.5  20.1 ± 0.5
C/C=C/C(N)(O)S>>C/C=C/C([NH3+])(O)[S-]  34.9 ± 0.5  15.6 ± 0.5